Calculated reactions, lowest barriers found (gas phase, electronic energies; relative to separate molecules; products apart, ions in contact; closed-shell steps only)

CC(F)/C(=C\O)CN

| product | barrier (kcal/mol) | reaction energy (kcal/mol) |
|---|---|---|
| C/C=C(/C=O)CN.F | 26.8 ± 0.6 | +3.8 ± 0.6 |
| C=C/C(=C\O)CN.F | 59.5 ± 0.6 | +15.3 ± 0.6 |
| C=C(C=O)C(C)F.N | 63.3 ± 0.6 | +5.5 ± 0.6 |
| C.NC/C(C=O)=C\F | 70.6 ± 0.6 | +14.1 ± 0.6 |
| C[C@@H](F)[C@]1(CO)CN1 | 88.4 ± 0.6 | +11.6 ± 0.6 |


BrC1=NCCC1.NCC(F)ON

| product | barrier (kcal/mol) | reaction energy (kcal/mol) |
|---|---|---|
| NOC(F)C[NH2+]C1=NCCC1.[Br-] | 23.5 ± 0.8 | -17.9 ± 0.9 |
| Br.NCC(F)ONC1=NCCC1 | 35.0 ± 0.9 | -7.6 ± 0.9 |


FC(OC1=NC1)=C(Cl)Cl

| product | barrier (kcal/mol) | reaction energy (kcal/mol) |
|---|---|---|
| N#CCC(Cl)(Cl)C(=O)F | 27.0 ± 0.6 | -73.3 ± 0.6 |
| C=C=NC(Cl)(Cl)C(=O)F | 37.6 ± 0.6 | -41.8 ± 0.6 |
| C=C1N=C(Cl)C(F)(Cl)O1 | 37.7 ± 0.6 | -57.8 ± 0.6 |
| C=C1OC2(F)N1C2(Cl)Cl | 39.0 ± 2.1 | -3.2 ± 0.6 |
| O=C(F)C(Cl)(Cl)C1=NC1 | 59.4 ± 0.7 | -28.9 ± 0.6 |


C[C@@]12CCN(N)[C@@H]1P2

| product | barrier (kcal/mol) | reaction energy (kcal/mol) |
|---|---|---|
| C/C(=C\[PH-])CCN=[NH2+] | 74.3 ± 2.1 | +41.4 ± 2.1 |


CC=C=N/C=C(\C)O

| product | barrier (kcal/mol) | reaction energy (kcal/mol) |
|---|---|---|
| C=C(O)/C=N\C=C/C | 36.9 ± 0.6 | -3.5 ± 0.6 |
| CC=C=NCC(C)=O | 57.8 ± 0.6 | -6.2 ± 0.6 |
| CC#C/N=C/C(C)O | 87.8 ± 0.6 | +10.3 ± 0.6 |


CCC(O)C=O.ON1CPSC1

| product | barrier (kcal/mol) | reaction energy (kcal/mol) |
|---|---|---|
| CC[C@@H](O)[C@@H](O)ON1CPSC1 | 34.2 ± 0.8 | -16.2 ± 0.8 |


C=C(C#N)CC.C=C(S)CC=N

| product | barrier (kcal/mol) | reaction energy (kcal/mol) |
|---|---|---|
| C=C(S)C/C=N/C(=N)C(=C)CC | 54.4 ± 0.9 | -8.9 ± 0.8 |


C[C@@H]1ON[C@@H]2C[C@]12C

| product | barrier (kcal/mol) | reaction energy (kcal/mol) |
|---|---|---|
| CC(C)(C=O)CC=N | 37.2 ± 0.6 | -42.3 ± 0.6 |
| C/C=C(/C)C/C=[NH+]/[O-] | 45.2 ± 0.8 | +2.4 ± 0.6 |
| C[C@@H]1O[NH2+][C@@H]2[CH-][C@]12C | 73.1 ± 0.6 | +69.0 ± 0.6 |
| CC1ON=CC1(C)C | 73.4 ± 0.7 | -22.1 ± 0.6 |
| C=C1[C@H](C)ON[C@@H]1C | 77.0 ± 2.1 | -6.3 ± 0.6 |


OC([SiH3])O/C(=C/Cl)CF

| product | barrier (kcal/mol) | reaction energy (kcal/mol) |
|---|---|---|
| O=C(CF)CCl.O=C[SiH3] | 31.6 ± 0.6 | +4.7 ± 0.6 |
| O/C(=C/Cl)CF.O=C[SiH3] | 47.2 ± 0.6 | +13.4 ± 0.6 |
| O=C(CF)CCl.OC=[SiH2] | 52.0 ± 0.8 | +27.6 ± 0.6 |
| O[C@@H]1O[C@@](CF)(CCl)[SiH2]1 | 68.3 ± 0.7 | -10.0 ± 0.6 |
| FC[C@@H]1O[C@@H]([SiH3])O[C@H]1Cl | 70.2 ± 0.6 | -11.0 ± 0.6 |


C[C@@H]1C(=N)[C@](C)(F)C1=C=S

| product | barrier (kcal/mol) | reaction energy (kcal/mol) |
|---|---|---|
| C=CC(=N)C(C)(F)C#CS | 41.9 ± 0.7 | +12.6 ± 0.7 |
| C=C(F)C(=N)C(C)C#CS | 44.0 ± 0.7 | +13.0 ± 0.7 |
| C=C1C(=N)C(C)C1=C=S.F | 54.9 ± 0.7 | +11.9 ± 0.7 |
| CC1(F)C#CSCCC1=N | 67.9 ± 0.7 | +9.0 ± 0.7 |
| C[C@H](C#N)C(=C=S)[C@@H](C)F | 82.3 ± 0.8 | -19.2 ± 0.7 |


CC1=C2SNC2=CO1.NC(=O)C1=CS1

| product | barrier (kcal/mol) | reaction energy (kcal/mol) |
|---|---|---|
| C[C@@]12OC=C3NS[C@]31[C@H]2C(=S)C(N)=O | 5.5 ± 1.0 | -40.9 ± 1.0 |
| CC1=C2S3=NC23CO1.N=C(O)C1=CS1 | 27.0 ± 1.1 | +12.1 ± 1.0 |
| C=C1O[CH-]C23N[S+]2C13OC(N)C1=CS1 | 65.5 ± 1.0 | +23.5 ± 1.0 |


C=C(CF)C1=CCC1CS

| product | barrier (kcal/mol) | reaction energy (kcal/mol) |
|---|---|---|
| C=C/C(=C\CS)C(=C)CF | 39.3 ± 0.7 | -3.9 ± 0.7 |
| C=C(CF)C1=CCC1.C=S | 41.2 ± 0.7 | +28.6 ± 0.7 |
| C=C(CF)[C@@]12CC[C@@H]1CS2 | 41.3 ± 2.1 | -3.0 ± 0.7 |
| FC[C@@H]1CSC[C@H]2CC=C12 | 66.2 ± 0.7 | -10.9 ± 0.7 |
| C/C(CF)=C1/[C@@H]2C[C@]12CS | 81.7 ± 0.7 | +24.0 ± 0.7 |